Easiest reactions found, calculated (electronic energies, gas phase; relative to separate molecules; ±3 kJ/mol)

Reactant: CC1=CP1F.CCC(Br)C=N
Product: C=C1[C@H]([C@H](N)[C@H](Br)CC)P1F
Reaction energy: -56 kJ/mol
Barrier: 148 kJ/mol

Reactant: CC1=CP1F.CCC(Br)C=N
Product: CC/C(Br)=C/N[C@H]1[C@H](C)P1F
Reaction energy: -84 kJ/mol
Barrier: 169 kJ/mol